[3,3] sigmatropic shift: 6 computed examples (gas phase, no zero-point energy; machine-learned potential)

(barrier, reaction energy; eV)
C=C=NCC1=C(N)CO1 | C=C1OCC1(N)CC#N | 0.94 ± 0.03 | -1.73 ± 0.03
C=C(C)CC(C)C=O | C=C(C)CO/C=C/C | 2.09 ± 0.02 | 0.75 ± 0.01
C=C=C(C)SC(=C)C | CC#CCCC(C)=S | 1.10 ± 0.02 | -0.23 ± 0.02
CCC#CC(OC)OC#N | CCC(=C=COC)N=C=O | 0.61 ± 0.03 | -1.09 ± 0.03
NCC#CCPC1=CCC1 | C=C=C(CN)C1CCC1=P | 1.18 ± 0.03 | -0.10 ± 0.03
C=NC12[BH2-][NH+]1N=CO2 | [BH2-]1[NH+]=NC2CN=C1O2 | 1.80 ± 0.02 | 0.47 ± 0.02